Isomers by computed energy, kcal/mol (gas phase, no zero-point energy; best shapes found; ±0.7 kcal/mol)

| isomer | energy |
|---|---|
| Cc1ccc(CSCC(N)=O)cc1 | 0.0 |
| Cc1ccc(CSCC(=N)O)cc1 | 12.0 |
| CC1=C[C@H]2C(=CC1)CS[C@H]2C(N)=O | 15.5 |
| CC1=C[C@H]2NC(=O)CSC[C@@H]2C=C1 | 25.6 |
| CC1=C[C@H]2OC(=N)CSC[C@@H]2C=C1 | 43.6 |

| isomer | energy |
|---|---|
| NC(=O)C1=CC1c1ccc(N)cc1 | 0.0 |
| N=C(O)C1=CC1c1ccc(N)cc1 | 11.1 |
| NC(=O)C1=C[C@]23C=CC(N)=C[C@H]2[C@H]13 | 20.0 |

| isomer | energy |
|---|---|
| C=C(CN)CCNC | 0.0 |
| CNCC[C@H]1C[C@H]1N | 6.1 |
| CNCCC1(C)CN1 | 7.2 |

| isomer | energy |
|---|---|
| COCC1CC(=N)CS1 | 0.0 |
| COCC1CC(N)=CS1 | 1.0 |
| COCC/C=C(/N)C=S | 14.6 |
| COC[C@H]1C[C@@]1(N)C=S | 26.3 |
| COC/C=C\C(N)C=S | 27.0 |
| COCC1C=C(N)[CH-][SH+]1 | 54.4 |